Calculated relative energies of isomers, kcal/mol (gas phase, no zero-point energy; best shapes found; ±0.4 kcal/mol)

[NH+]#CCOC(F)(F)F  0.0
N=C(F)C[O+]=C(F)F  19.5
N#CC[OH+]C(F)(F)F  28.5

CO/C=C/P  0.0
COC1CP1  1.1
COCC=P  5.4
PC1COC1  6.6